Addition, calculated barrier and reaction energy (gas phase, no zero-point energy; relative to separate molecules; closed-shell steps only; ±0.7 kcal/mol)

(barrier, reaction energy; kcal/mol)
- N=Cc1ccc(C(F)(F)F)cc1.[SiH4] → N/C=C1/C=CC(C(F)(F)F)=CC1[SiH3]: 37, -1
- CC(=O)C=N.Nc1ccccc1 → C[C@@H](C=N)O[C@H]1C=CC=CC1=N: 62, +28
- C#CC=N.S → C#CC(N)S: 26, -15
- C#N.C=N → C=NC=N: 50, -10
- C=C(C)CCF.NCC(O)N=O → CC(C)(CCF)NCC(O)N=O: 56, -17
- N=CO.Nc1ccccc1 → N=C(O)C1C=CCC=C1N: 65, +8
- CC(=O)CC=N.c1ccoc1 → CC(=O)[C@@H](C=N)[C@@H]1C=CCO1: 56, -4
- C=CO.CC(=O)C=N → CC(C=N)OCC=O: 46, -6
- N=CCC(=O)O.[SiH4] → O=C(O)CCN[SiH3]: 47, -38
- C=[N+](C)[O-].N=CB(O)O → C=[N+]([O-])CC(N)B(O)O: 21, -24
- C=C(C)C=N.C=CO → CC(C=N)CCC=O: 28, -27
- C=[N+](C)[O-].CC(C)(C)C=N → CN(O)C/N=C/C(C)(C)C: 36, -18
- N#Cc1ccc(C=N)cc1.[N-]=[N+]=N → N#CC1=C[C@@H](N=[N+]=[N-])[C@H](C=N)C=C1: 48, +20
- CS(=O)(=O)C=N.[SiH4] → C[SH](=O)(C=N)O[SiH3]: 44, +18
- C1C[SiH2]CO1.O=CC1=CCS1 → C(/O[SiH]1CCOC1)=C1/CCS1: 26, -46